Calculated reactions, lowest barriers found (electronic energies, gas phase; products apart; closed-shell steps only)

Reactions of CC(=O)ONCC1CO1
- CC(=O)O.N=CC1CO1: activation energy 187 ± 3 kJ/mol   reaction energy -97 ± 3 kJ/mol  (loss of acetic acid)
- CC(=O)ON/C=C\CO: activation energy 262 ± 3 kJ/mol   reaction energy -48 ± 3 kJ/mol
- CC(=O)ON/C=C/CO: activation energy 266 ± 3 kJ/mol   reaction energy -48 ± 3 kJ/mol
- CC(=O)ONCCC=O: activation energy 271 ± 9 kJ/mol   reaction energy -91 ± 3 kJ/mol
- C=NC1CO1.CC(=O)O: activation energy 274 ± 9 kJ/mol   reaction energy -79 ± 3 kJ/mol  (loss of acetic acid)

---

Reactions of COC(=O)CNOC(C)=O
- CC(=O)O.COC(=O)C=N: activation energy 242 ± 3 kJ/mol   reaction energy -93 ± 3 kJ/mol  (loss of acetic acid)
- CC(=O)ONC=C=O.CO: activation energy 321 ± 3 kJ/mol   reaction energy 189 ± 3 kJ/mol  (loss of methanol)

---

Reactions of CC(=O)ONCC#N
- CC(=O)O.N#CC=N: activation energy 172 ± 2 kJ/mol   reaction energy -91 ± 2 kJ/mol  (loss of acetic acid)
- C=NOC(C)=O.[C-]#[NH+]: activation energy 279 ± 2 kJ/mol   reaction energy 146 ± 2 kJ/mol
- C=C(O)ONCC#N: activation energy 316 ± 2 kJ/mol   reaction energy 114 ± 2 kJ/mol  ([1,3] hydrogen shift)
- C=C=NC(C)=O.N=O: activation energy 336 ± 3 kJ/mol   reaction energy 250 ± 2 kJ/mol

---

Reactions of COCNOC(C)=O
- CC(=O)O.COC=N: activation energy 177 ± 2 kJ/mol   reaction energy -153 ± 2 kJ/mol  (loss of acetic acid)
- COC(N)OC(C)=O: activation energy 205 ± 2 kJ/mol   reaction energy -183 ± 2 kJ/mol
- C=NOC(C)=O.CO: activation energy 236 ± 2 kJ/mol   reaction energy 48 ± 2 kJ/mol  (loss of methanol)
- C=C(O)ONCOC: activation energy 311 ± 2 kJ/mol   reaction energy 102 ± 2 kJ/mol  ([1,3] hydrogen shift)
- C=C=O.COCNO: activation energy 322 ± 2 kJ/mol   reaction energy 157 ± 2 kJ/mol  (loss of ketene)